[R]C1=CCC1 with hydrogen bromide: computed barriers against R (electronic energies, gas phase; relative to separate molecules; closed-shell steps only; lowest routes found; machine-learned potential, ±3 kJ/mol)

R = trimethylsilyl: Br.C[Si](C)(C)C1=CCC1 → CC/C(=C\Br)[Si](C)(C)C

barrier, kJ/mol
Br.C[Si](C)(C)C1=CCC1 → CC/C(=C\Br)[Si](C)(C)C: 235
Br.OCC1=CCC1 → CC/C(=C\Br)CO: 260
Br.COC(=O)C1=CCC1 → CC/C(=C\Br)C(=O)OC: 260
Br.C#CCC1=CCC1 → C#CC/C(=C/Br)CC: 262
Br.CC(=O)OC1=CCC1 → CC/C(=C\Br)OC(C)=O: 277